Isomers, calculated energies in kcal/mol (gas phase, electronic energies; best shapes found; ±0.6 kcal/mol)

C=C(C#N)CCC=O < CC1C=C(C#N)CO1 < C=COCC(=C)C#N < C=C1CC(=C=N)CO1 < CC1=C=NC=COC1 < C=C(C#N)[CH-]/[O+]=C\C < C1=NCC2CC=1CO2
0.0, 0.1, 19.8, 26.7, 47.0, 55.4, 58.6

C[Si](C)(F)C=O < CC[SiH](F)C=O < C[SiH](C=O)CF < O[C@H]1C[Si@H]1CF < C/[Si](=C/O)CF < C[CH-]/[O+]=[SiH]\CF
0.0, 15.7, 64.4, 89.4, 90.1, 95.6